Calculated reactions, lowest barriers found (gas phase, no zero-point energy; relative to separate molecules; products in contact; machine-learned potential)

Reactant: O/C=C/Cl.[CH2-][S+](C)C
Product: C[S+](C)C.[O-]/C=C/Cl
Barrier: -6.1 ± 0.6 kcal/mol
Reaction energy: -16.3 ± 0.6 kcal/mol


Reactant: C=C(CN)N1SS1.OC1NC=C1Cl
Product: NC/C(C[C@@]1(Cl)C=[NH+][C@H]1O)=N/S[S-]
Barrier: 25.1 ± 2.2 kcal/mol
Reaction energy: -30.7 ± 2.2 kcal/mol

Reactant: C=C(CN)N1SS1.OC1NC=C1Cl
Product: NC[C@@H](C[C@]1(Cl)C=N[C@@H]1O)N1SS1
Barrier: 28.2 ± 0.9 kcal/mol
Reaction energy: -33.6 ± 0.9 kcal/mol

Reactant: C=C(CN)N1SS1.OC1NC=C1Cl
Product: C[C@@](CN)(N1SS1)[C@@]1(Cl)C=N[C@H]1O
Barrier: 29.2 ± 0.9 kcal/mol
Reaction energy: -37.4 ± 0.9 kcal/mol